Computed reactions and their energies (gas phase, electronic energies; products apart; closed-shell steps only; from a machine-learned potential, ±2 kJ/mol)

Reactant: CCC/C(S)=C(/O)S
Product: CCCC(S)C(=O)S
Reaction energy: -49 kJ/mol

Reactant: CCC/C(S)=C(/O)S
Product: CCCC(S)=C=S.O
Reaction energy: +81 kJ/mol

Reactant: CCC/C(S)=C(/O)S
Product: CCC[C@]1(S)S[C@H]1O
Reaction energy: +4 kJ/mol

Reactant: CCC/C(S)=C(/O)S
Product: CCCC(S)C(O)=S
Reaction energy: -42 kJ/mol

Reactant: CCC/C(S)=C(/O)S
Product: CCCC(S)=C=O.S
Reaction energy: +73 kJ/mol

Reactant: CCC/C(S)=C(/O)S
Product: CCCC(=S)C(=O)S.[H][H]
Reaction energy: +85 kJ/mol

Reactant: CCC/C(S)=C(/O)S
Product: C=C(S)C(O)=S.CC
Reaction energy: +54 kJ/mol

Reactant: CCC/C(S)=C(/O)S
Product: CCC.OC(S)=C=S
Reaction energy: +152 kJ/mol

Reactant: CC(=S)C1=CC1(C)Br
Product: CC1=C(/C=C(\C)Br)S1
Reaction energy: -12 kJ/mol

Reactant: CC(=S)C1=CC1(C)Br
Product: CC1=CC/1=C(\C)SBr
Reaction energy: +12 kJ/mol

Reactant: CC(=S)C1=CC1(C)Br
Product: C=C(Br)C=C=C(C)S
Reaction energy: -45 kJ/mol

Reactant: C=C/N=C(\S)C(C)C=C
Product: C=CC(C)C(=S)/N=C\C
Reaction energy: -16 kJ/mol

Reactant: C=C/N=C(\S)C(C)C=C
Product: C=CN1CCC(C)C1=S
Reaction energy: -124 kJ/mol

Reactant: C=C/N=C(\S)C(C)C=C
Product: C=C/N=C1\SCCC1C
Reaction energy: -96 kJ/mol

Reactant: C=C/N=C(\S)C(C)C=C
Product: C=C=NC1(S)[C@H](C)[C@H]1C
Reaction energy: +68 kJ/mol

Reactant: C/C(=[NH+]/C(C)C)O[B-](F)(F)F
Product: CC(=N)OC(C)C.FB(F)F
Reaction energy: +147 kJ/mol

Reactant: C/C(=[NH+]/C(C)C)O[B-](F)(F)F
Product: C=CC.CC(=[NH2+])O[B-](F)(F)F
Reaction energy: +95 kJ/mol